Computed reactions and their energies (electronic energies, gas phase; products apart; closed-shell steps only; from a machine-learned potential, ±0.6 kcal/mol)

From O=C1CC(C(F)(F)F)N1

| product | reaction energy (kcal/mol) | kind |
|---|---|---|
| C=CC(F)(F)F.N=C=O | 11.5 | retro-[2+2] cycloaddition |
| OC1=NC(C(F)(F)F)C1 | 15.0 | [1,3] hydrogen shift |
| F.O=C1CC(=C(F)F)N1 | 35.4 | loss of hydrogen fluoride |
| OC1=CC(C(F)(F)F)N1 | 31.1 | [1,3] hydrogen shift |
| O=C1CC(F)C(F)(F)N1 | -12.3 |  |
| CC(N=C=O)C(F)(F)F | -8.2 |  |